Calculated barriers for different R in [R]CC=O with phosphaethene (addition) (electronic energies, gas phase; relative to separate molecules; lowest routes found)

R = carboxy: C=P.O=CCC(=O)O → CPO/C=C/C(=O)O

| R | barrier (eV) | reaction energy (eV) |
|---|---|---|
| carboxy | 0.87 ± 0.02 | -1.37 ± 0.02 |
| 4-(trifluoromethyl)phenyl | 0.92 ± 0.05 | -1.28 ± 0.05 |
| phenoxy | 1.04 ± 0.04 | -1.12 ± 0.04 |
| methylthio | 1.05 ± 0.02 | -1.13 ± 0.02 |
| H | 1.06 ± 0.02 | -1.07 ± 0.02 |
| fluoromethyl | 1.07 ± 0.02 | -1.14 ± 0.02 |
| methoxymethyl | 1.13 ± 0.02 | -1.10 ± 0.02 |
| dihydroxyboryl | 1.30 ± 0.02 | -1.13 ± 0.02 |